[1,2] hydrogen shift, calculated (gas phase, electronic energies; closed-shell steps only)

(barrier, reaction energy; kcal/mol)
CC1=C(O/C=N\O)C=NO[SiH2]1 → CC1=C(O[C]NO)C=NO[SiH2]1: 72.0 ± 0.8, 26.7 ± 0.8
CN(C)/N=C/N → CN(C)/N=[C-]/[NH3+]: 84.0 ± 0.4, 51.1 ± 0.4
CC1N=C(CO)CO1 → CC1=[NH+][C-](CO)CO1: 77.3 ± 0.6, 43.7 ± 0.6
CC[SiH2]CC(O)C(=S)CN=O → CC[SiH2]CC(O)C(=S)/C=[NH+]\[O-]: 51.8 ± 0.8, -11.0 ± 0.8
COCSS → COC[SH]=S: 47.1 ± 0.3, 23.2 ± 0.4
CC(C)[C@@H]1N=CCC[C@H]1C → CC(C)[C@@H]1N[C]CC[C@H]1C: 82.1 ± 0.7, 35.3 ± 0.7
CN1CC(Cl)=C1N=S → C[N+]1=CC(Cl)/C1=N/[S-]: 43.8 ± 2.1, 7.6 ± 2.1
C[C@@H]1C=NC[C@H]1C(=O)O → C[C@@H]1[C]NC[C@H]1C(=O)O: 77.1 ± 0.6, 32.3 ± 0.6
C/C=C\C1(Br)CC=NC1 → C/C=C\C1(Br)C[C]NC1: 80.0 ± 0.6, 33.4 ± 0.6
CN1C(Br)=CC1O → C[N+]1=C(O)C[C-]1Br: 57.9 ± 0.5, 26.4 ± 0.5